Hydrogen transfer between molecules, calculated reaction energy and barrier (gas phase, no zero-point energy; relative to separate molecules; products in contact; from a machine-learned potential)

reaction energy, barrier in kcal/mol
- CN(C)/N=C/N.S=CCN1CC1 → CN(C)NC=[NH2+].[S-]/C=C/N1CC1: -3.0 ± 0.8, 23.8 ± 0.8
- C=C=C/C=N\C.CC1C=C(S)C1 → C=C/C=C/[N-]C.CC1=CC(=[SH+])C1: 25.4 ± 2.2, 39.4 ± 2.2
- C/C=C(\S)OC.FC#CS → C/C=C(\[S-])OC.FC=C=[SH+]: 13.9 ± 2.1, 19.9 ± 0.7
- C/C(C=O)=C/N.CO/C(N)=N/N → C/C(C=N)=C\[O-].CO/C(N)=[NH+]/N: 26.4 ± 0.8, 29.0 ± 0.8